Easiest computed reactions found for O=C1C=C([SiH3])C(=O)O1, by partner (gas phase, no zero-point energy; reactants and products apart; from a machine-learned potential, ±0.8 kcal/mol)

| partner | products | barrier (kcal/mol) | reaction energy (kcal/mol) |
|---|---|---|---|
| cyclopentadiene | O=C1OC(=O)[C@@]2([SiH3])[C@@H]3C=C[C@@H](C3)[C@@H]12 | 9.0 | -28.0 |
| vinyl alcohol | O=CCC1(O)C=C([SiH3])C(=O)O1 | 18.7 | -16.4 |
| methanethiol | CSC(=O)/C=C(/[SiH3])C(=O)O | 36.2 | -7.6 |
| methyl vinyl ether | CO[C@@H](C)[C@@H]1C(=O)OC(=O)C1=[SiH2] | 35.2 | -8.9 |
| water | O=C1C=C([SiH2]O)C(=O)O1.[H][H] | 30.9 | -18.8 |
| aniline | N[C@]12C=C[C@H](C=C1)[C@@]1([SiH3])C(=O)OC(=O)[C@@H]21 | 21.3 | 3.4 |
| hydrogen bromide | O=C1C=C([SiH3])C(O)(Br)O1 | 17.7 | -0.3 |